Easiest reactions found, calculated (gas phase, no zero-point energy; ±0.6 kcal/mol)

Reactant: C[C@@H]1S[C@]2(CF)[C@H]1[C@@H]2Cl
Product: C/C=C/C(Cl)C(=S)CF
Barrier: 41.0 kcal/mol
Reaction energy: -7.3 kcal/mol

Reactant: C[C@@H]1S[C@]2(CF)[C@H]1[C@@H]2Cl
Product: FC[C@@]12SCC[C@@H]1[C@@H]2Cl
Barrier: 70.4 kcal/mol
Reaction energy: -14.7 kcal/mol

Reactant: C[C@@H]1S[C@]2(CF)[C@H]1[C@@H]2Cl
Product: C[C@@H]1SC[C@]2(F)[C@H]1[C@@H]2Cl
Barrier: 73.6 kcal/mol
Reaction energy: -14.9 kcal/mol